Isomers, calculated energies in kJ/mol (gas phase, electronic energies; best shapes found)

N=NC=S < C1=NNS1 < [CH-]1[NH+]2N=S12
0, 10 ± 1, 55 ± 1

O=CC1N=C(F)CO1 < F[C@@]12CO[C@@H](C=N1)O2 < [C-]#[N+]C1(F)COCO1 < OCC1(F)N=C=CO1
0, 17 ± 2, 62 ± 2, 281 ± 9

C=C(Cl)C(=O)C(=O)C(=O)F < O=C1CC(F)(Cl)C(=O)C1=O < O=C(F)C(=O)C1=C(Cl)CO1 < O=C=C(Cl)COC(F)=C=O < O=C1C2=C(Cl)COC1(F)O2
0, 2 ± 3, 94 ± 3, 225 ± 3, 248 ± 3

COC(=O)C1C=CC(=O)N1 < COC(=O)C1=NC(=O)CC1 < C=CC(N=C=O)C(=O)OC < C=CC1=NC(=O)OC1OC < COC(=O)/C=C/COC#N
0, 28 ± 3, 63 ± 3, 101 ± 3, 164 ± 3